Isomers by computed energy, kcal/mol (electronic energies, gas phase; best shapes found; ±0.5 kcal/mol)

| isomer | energy |
|---|---|
| C=CC=C=CC=O | 0 |
| C=CCC#CC=O | 8 |
| C#C/C(O)=C/C=C | 9 |
| C=CC=C=C=CO | 17 |
| OC=C=C1C=CC1 | 23 |
| OC1C#CC=CC1 | 35 |